Easiest reactions found, calculated (gas phase, no zero-point energy; reactants and products apart; closed-shell steps only)

**CC(C)O**

| product | barrier (kJ/mol) | reaction energy (kJ/mol) |
|---|---|---|
| C=CC.O | 294 ± 1 | 63 ± 1 |
| CC(C)=O.[H][H] | 369 ± 1 | 85 ± 1 |
| C.CC=O | 375 ± 1 | 47 ± 1 |

---

**C=C=COC(F)(F)F.c1ccncc1**

| product | barrier (kJ/mol) | reaction energy (kJ/mol) |
|---|---|---|
| FC(F)(F)O/C=C1/C[C@H]2C=C[C@@H]1C=N2 | 109 ± 4 | -92 ± 4 |
| FC(F)(F)O/C=C1\CN2C=CC1C=C2 | 161 ± 4 | -10 ± 4 |
| FC(F)(F)O/C=C1/CN2C=CC1C=C2 | 162 ± 4 | -7 ± 4 |
| C#C[C@H](OC(F)(F)F)[C@@H]1C=CC=NC1 | 223 ± 4 | 32 ± 4 |
| FC(F)(F)OC#CCC1C=CN=CC1 | 236 ± 4 | 70 ± 4 |

---

**O=CC(O)C[SiH3]**

| product | barrier (kJ/mol) | reaction energy (kJ/mol) |
|---|---|---|
| C=CC=O.O[SiH3] | 174 ± 2 | -32 ± 2 |
| OC1CO[SiH2]C1 | 199 ± 2 | -140 ± 2 |
| O=CC[SiH3].[C-]#[O+].[H][H] | 279 ± 2 | 107 ± 2 |
| C=[SiH2].O/C=C\O | 299 ± 2 | 215 ± 2 |
| O.O=C/C=C/[SiH3] | 300 ± 2 | 50 ± 2 |
| O/C=C(/O)C[SiH3] | 318 ± 2 | 39 ± 2 |
| C[SiH3].O=CC=O | 386 ± 2 | 78 ± 2 |

---

**CN[C@H]1COCPC[C@H]1N**

| product | barrier (kJ/mol) | reaction energy (kJ/mol) |
|---|---|---|
| C=[PH]1CC(N)C(NC)CO1 | 277 ± 3 | -3 ± 3 |
| CN[C@H]1COCP[CH-][C@H]1[NH3+] | 299 ± 3 | 230 ± 3 |
| CN[C@@H](C)[C@H](N)CPC=O | 347 ± 3 | -1 ± 3 |
| C=PCOCC(CN)NC | 379 ± 3 | 88 ± 3 |